Computed reactions, easiest found (gas phase, no zero-point energy; closed-shell steps only; from a machine-learned potential)

**O=C1CC(c2ccncc2)C(=O)O1**

| product | barrier (kcal/mol) | reaction energy (kcal/mol) | kind |
|---|---|---|---|
| O=C=C(CC(=O)O)c1ccncc1 | 68.1 ± 0.9 | 18.6 ± 0.9 |  |
| O=C1C/C(=C2\C=CN=CC2)C(=O)O1 | 76.1 ± 0.9 | 21.3 ± 0.9 |  |
| O=C1CC2=C3C=CN=C[C@@H]3O[C@@H]2O1 | 89.2 ± 2.2 | 48.3 ± 0.9 |  |

**Cc1ccc(C2CC(=O)OC2=O)cc1**

| product | barrier (kcal/mol) | reaction energy (kcal/mol) | kind |
|---|---|---|---|
| CC1=CC/C(=C2\CC(=O)OC2=O)C=C1 | 74.6 ± 0.7 | 22.5 ± 0.6 |  |